Easiest reactions found, calculated (gas phase, electronic energies; products apart; closed-shell steps only)

reactant: CCC1CC1=C=N
product: C=C1C(=N)C1CC
reaction energy: +6 ± 1 kcal/mol
barrier: 43 ± 2 kcal/mol

reactant: CCC1CC1=C=N
product: C/C=C\CC#CN
reaction energy: -2 ± 1 kcal/mol
barrier: 48 ± 1 kcal/mol

reactant: CCC1CC1=C=N
product: CC/C=C1/CC1=N
reaction energy: +4 ± 1 kcal/mol
barrier: 54 ± 1 kcal/mol

reactant: CCC1CC1=C=N
product: C/C=C\CC=C=N
reaction energy: -14 ± 1 kcal/mol
barrier: 66 ± 1 kcal/mol

reactant: COC[C@@H]1NCC[C@H]1CN
product: C=C1CCNC1COC.N
reaction energy: +15 ± 1 kcal/mol
barrier: 77 ± 1 kcal/mol

reactant: COC[C@@H]1NCC[C@H]1CN
product: C.NC[C@@H]1CCN[C@H]1C=O
reaction energy: -2 ± 1 kcal/mol
barrier: 91 ± 2 kcal/mol

reactant: COC[C@@H]1NCC[C@H]1CN
product: CO[C@H]1C[C@H](CN)CCN1
reaction energy: -8 ± 1 kcal/mol
barrier: 102 ± 1 kcal/mol

reactant: COC[C@@H]1NCC[C@H]1CN
product: C=N.COCC1CCCN1
reaction energy: +23 ± 1 kcal/mol
barrier: 107 ± 1 kcal/mol

reactant: COC[C@@H]1NCC[C@H]1CN
product: C=N[C@@H](COC)[C@@H](C)CN
reaction energy: +13 ± 1 kcal/mol
barrier: 107 ± 1 kcal/mol

reactant: COC[C@@H]1NCC[C@H]1CN
product: COC[C@@H]1NCCC[C@H]1N
reaction energy: -5 ± 1 kcal/mol
barrier: 116 ± 1 kcal/mol